Computed reactions and their energies (gas phase, no zero-point energy; products apart; from a machine-learned potential, ±0.5 kcal/mol)

reaction, reaction energy (kcal/mol)
C[C@@H](S)[C@H](N)Cl >> CC(S)C=N.Cl  19
C[C@@H](S)[C@H](N)Cl >> C/C(S)=C/N.Cl  17
C[C@@H](S)[C@H](N)Cl >> C[C-](S)C([NH3+])Cl  65
C[C@@H](S)[C@H](N)Cl >> C/C(S)=C\N.Cl  20
C[C@@H](S)[C@H](N)Cl >> C=CC(N)Cl.S  25
C[C@@H](S)[C@H](N)Cl >> C/C=C(/N)Cl.S  23